Loss of carbon dioxide, calculated (gas phase, no zero-point energy; products apart; closed-shell steps only; from a machine-learned potential, ±0.6 kcal/mol)

(reaction energy, barrier; kcal/mol)
O=CC1CN1C(=O)O → O=C=O.O=CC1CN1: -5.6, 37.8
O=C(O)N1CC1F → FC1CN1.O=C=O: -3.4, 41.1
C#CC1CN1C(=O)O → C=C=CN=C.O=C=O: -14.8, 54.8
C=CC1CN1C(=O)O → C[C@H]1[C@@H]2CN12.O=C=O: +8.6, 57.2
CCN1CC1CC(=O)O → CCN1CC1C.O=C=O: -4.7, 76.9
N#CN1CC1C(=O)O → N#CN1CC1.O=C=O: -7.0, 79.8